Lowest calculated barriers found (gas phase, electronic energies; relative to separate molecules; closed-shell steps only)

Reactant: CC(S)=C=C=C(C)N(C)N
Product: C=C(C#CC(C)S)N(C)N
Barrier: 57.3 ± 0.7 kcal/mol
Reaction energy: -1.7 ± 0.7 kcal/mol

Reactant: CC(S)=C=C=C(C)N(C)N
Product: CC(S)=C=C(C)/C(C)=N/N
Barrier: 67.4 ± 0.8 kcal/mol
Reaction energy: -25.4 ± 0.7 kcal/mol

Reactant: C=C(F)NN.O=C1CC2CN12
Product: N/N=C(/F)C[C@]1(O)C[C@H]2CN21
Barrier: 26.9 ± 0.8 kcal/mol
Reaction energy: -20.5 ± 0.8 kcal/mol

Reactant: C=C(F)NN.O=C1CC2CN12
Product: N/N=C(/F)C[C@]1(O)C[C@@H]2CN21
Barrier: 29.7 ± 0.8 kcal/mol
Reaction energy: -16.2 ± 0.8 kcal/mol

Reactant: C=C(F)NN.O=C1CC2CN12
Product: N/N=C(/F)CO[C@H]1C[C@H]2CN21
Barrier: 57.8 ± 0.8 kcal/mol
Reaction energy: -2.6 ± 0.8 kcal/mol

Reactant: O=C1PSCSC1C(=S)S
Product: O[C@]12PSCS[C@H]1C(=S)S2
Barrier: 31.6 ± 0.8 kcal/mol
Reaction energy: -1.9 ± 0.7 kcal/mol

Reactant: O=C1PSCSC1C(=S)S
Product: O=C1[C@H]2SCSP1S[C@H]2S
Barrier: 40.8 ± 2.1 kcal/mol
Reaction energy: -25.9 ± 0.7 kcal/mol

Reactant: O=C1PSCSC1C(=S)S
Product: O=C(C=C(S)S)PSC=S
Barrier: 41.0 ± 0.8 kcal/mol
Reaction energy: 9.8 ± 0.7 kcal/mol

Reactant: O=C1PSCSC1C(=S)S
Product: S[C@]12O[C@@H]3[C@H]1SCSP3S2
Barrier: 44.0 ± 0.7 kcal/mol
Reaction energy: -3.9 ± 0.7 kcal/mol